Computed reactions and barriers (gas phase, electronic energies; reactants and products apart; closed-shell steps only)

C1CC([SH:1])SN1.OPC(Cl)[CH:3]=[CH2:2] → OP[C@H](Cl)[C@H:3]([S:1][C@@H]1CCNS1)[CH3:2] (addition): broken S1–H4; formed S1–C3, H4–C2; Ea = 44 ± 1 kcal/mol   ΔE -23 ± 1 kcal/mol

C1CC([SH:1])SN1.OPC(Cl)[CH:3]=[CH2:2] → OP[C@H](Cl)[C@@H:3]([S:1][C@@H]1CCNS1)[CH3:2] (addition): broken S1–H4; formed S1–C3, H4–C2; Ea = 45 ± 2 kcal/mol   ΔE -25 ± 1 kcal/mol

CN[N:1]1[CH2:2][C:3](F)(Cl)[C:4]1=O → CN[N:1]=[C:4]=O.F[C:3](Cl)=[CH2:2] (retro-[2+2] cycloaddition): broken N1–C2, C3–C4; Ea = 56 ± 1 kcal/mol   ΔE +20 ± 1 kcal/mol

FC1(Cl)C[N:3]([NH:2][CH3:1])C1=[O:4] → FC1(Cl)C[N:3]=C1[OH:4].[CH2:1]=[NH:2] (fragmentation): broken C1–H5, N2–N3; formed O4–H5; Ea = 58 ± 1 kcal/mol   ΔE +13 ± 1 kcal/mol

C[NH:1][N:2]1C(=O)C(F)(Cl)[CH2:3]1 → C[NH2:1].O=C1C(F)(Cl)[CH:3]=[N:2]1 (loss of methylamine): broken N1–N2, C3–H4; formed N1–H4; Ea = 69 ± 1 kcal/mol   ΔE +14 ± 1 kcal/mol

CNN1C(=O)[C:2](F)([Cl:3])[CH2:1]1 → CNN1C(=O)[C:2](F)=[CH:1]1.[ClH:3] (loss of hydrogen chloride): broken C1–H4, C2–Cl3; formed Cl3–H4; Ea = 77 ± 1 kcal/mol   ΔE +34 ± 1 kcal/mol

FC1(Cl)C[N:3]([NH:2][CH3:1])C1=[O:4] → FC1(Cl)C[N:3]=C1[O:4][CH2:1][NH2:2] (rearrangement): broken C1–H5, N2–N3; formed C1–O4, N2–H5; Ea = 79 ± 1 kcal/mol   ΔE -7 ± 1 kcal/mol